[R]COC(=O)OC with ozone (addition): calculated barriers against R (gas phase, electronic energies; relative to separate molecules; lowest routes found; machine-learned potential)

R = acetoxy: COC(=O)OCOC(C)=O.O=[O+][O-] → COC(=O)OC(OOO)OC(C)=O

| R | barrier (kJ/mol) | reaction energy (kJ/mol) |
|---|---|---|
| 2-hydroxyethyl | 99 ± 9 | -208 ± 2 |
| carboxy | 114 ± 9 | -180 ± 2 |
| H | 111 ± 9 | -198 ± 2 |
| acetoxy | 119 ± 9 | -202 ± 2 |
| methoxy | 93 ± 9 | -212 ± 2 |